Calculated reactions, lowest barriers found (gas phase, electronic energies; products apart; closed-shell steps only; from a machine-learned potential)

From C=C(N(N)Cl)C(C)(Br)CC

| product | barrier (kcal/mol) | reaction energy (kcal/mol) | kind |
|---|---|---|---|
| C=C(N=N)C(C)(Br)CC.Cl | 16 ± 1 | -9 ± 1 | loss of hydrogen chloride |
| Br.C=C(/C(C)=C/C)N(N)Cl | 45 ± 1 | 15 ± 1 | loss of hydrogen bromide |
| Br.C=C(CC)C(=C)N(N)Cl | 45 ± 1 | 21 ± 1 | loss of hydrogen bromide |

From COC(O)(C=O)OCO

| product | barrier (kcal/mol) | reaction energy (kcal/mol) | kind |
|---|---|---|---|
| CO.O=CC(=O)OCO | 42 ± 1 | 5 ± 1 | loss of methanol |
| COC(=O)C=O.OCO | 44 ± 1 | 2 ± 1 |  |
| CO[C@@]1(O)OCO[C@H]1O | 45 ± 1 | -7 ± 1 |  |
| C=O.COC(O)(O)C=O | 56 ± 1 | 14 ± 1 | loss of formaldehyde |
| CO.O[C]OCO.[C-]#[O+] | 74 ± 1 | 44 ± 1 |  |

From N#CN(N)CCCl

| product | barrier (kcal/mol) | reaction energy (kcal/mol) | kind |
|---|---|---|---|
| C=CCl.N=C=NN | 59 ± 1 | 28 ± 1 |  |
| C=CN(N)C#N.Cl | 65 ± 1 | 16 ± 1 | loss of hydrogen chloride |
| N=C1NN1CCCl | 88 ± 1 | 20 ± 1 |  |

From COC1=C(N)OO1

| product | barrier (kcal/mol) | reaction energy (kcal/mol) | kind |
|---|---|---|---|
| COC(=O)C(N)=O | 9 ± 2 | -123 ± 1 | ring opening |
| COC(=C=[NH2+])O[O-] | 38 ± 1 | 32 ± 1 | ring opening |